Computed reactions and their energies (gas phase, electronic energies; reactants and products apart; ±3 kJ/mol)

reaction, reaction energy (kJ/mol)
NC1(F)CCOC1>>F.N=C1CCOC1,63
NC1(F)CCOC1>>F.NC1=CCOC1,74
NC1(F)CCOC1>>N[C@H]1CCO[C@H]1F,-6
NC1(F)CCOC1>>FC1=CCOC1.N,114
NC1(F)CCOC1>>C=CC(N)(F)CO,28
NC1(F)CCOC1>>COCCC(=N)F,49
NC1(F)CCOC1>>CCOCC(=N)F,49
C=C=C(C)Cl.NC(=S)C(=O)F>>C=C(Cl)C(=C)C(O)(F)C(N)=S,-93
C=C=C(C)Cl.NC(=S)C(=O)F>>C#C[C@](C)(Cl)[C@](N)(S)C(=O)F,-8
C=C(O)[C@]1(Br)OC(Cl)=N[C@H]1O>>O=C(Cl)N1CC(O)=C(Br)C1O,-112
C=C(O)[C@]1(Br)OC(Cl)=N[C@H]1O>>C=C1O[C@]2(Cl)N[C@@H](O)[C@@]1(Br)O2,20
C=C(O)[C@]1(Br)OC(Cl)=N[C@H]1O>>C=C(O)C(Br)(C=O)OC(=N)Cl,44
C=C(O)[C@]1(Br)OC(Cl)=N[C@H]1O>>C=C(O)C(O)(Br)/C=N\C(=O)Cl,-4
C=C(O)[C@]1(Br)OC(Cl)=N[C@H]1O>>O/C=N/C1(Cl)CC(O)=C(Br)O1,-2
CNC(=S)C=O.O[C@H]1C=N[C@@H]1Cl>>CNC(=S)CO[C@H]1N=C(Cl)[C@H]1O,-51